Lowest calculated barriers found (gas phase, no zero-point energy; closed-shell steps only; from a machine-learned potential, ±0.6 kcal/mol)

Reactions of BC(C)(CCC=C)ON

| product | reaction energy (kcal/mol) | barrier (kcal/mol) | kind |
|---|---|---|---|
| BC1(C)CCCCNO1 | -17 | 79 |  |